Calculated reactions, lowest barriers found (gas phase, electronic energies; reactants and products apart; closed-shell steps only)

product, barrier, reaction energy (kcal/mol)

From N[C@H]1C=C[C@@H](F)C1
F.NC1C=CC=C1	59.0 ± 0.5	13.2 ± 0.5
N[C@@H]1C[C@@H]2[C@H](F)[C@@H]21	64.4 ± 0.6	29.7 ± 0.5
FC1C=CC=C1.N	67.5 ± 0.5	18.1 ± 0.5
N[C@@]12C[C@H](F)[C@@H]1C2	73.3 ± 2.1	26.5 ± 0.5
F[C@H]1C[C@H]2N[C@H]2C1	77.8 ± 0.5	11.2 ± 0.5
F.NC1C=C=CC1	79.9 ± 0.5	73.5 ± 0.5
CC(F)/C=C\C=N	100.7 ± 0.5	10.2 ± 0.5


From CS(=O)(=O)OCCC(F)(F)F.F
CS(=O)(=O)F.OCCC(F)(F)F	53.5 ± 0.8	2.0 ± 0.8
CF.O=S(O)OCCC(F)(F)F	80.3 ± 0.9	18.5 ± 0.8


From CC(OS(C)(=O)=O)C(F)(F)F.[SiH4]
CC(O[SH](C)(=O)O[SiH3])C(F)(F)F	45.1 ± 0.8	13.9 ± 0.8
CC(OS(C)(=O)(O)[SiH3])C(F)(F)F	74.0 ± 0.8	49.7 ± 0.8
CC(OS(=O)(=O)C[SiH3])C(F)(F)F.[H][H]	77.8 ± 0.8	6.0 ± 0.8